Calculated relative energies of isomers, kcal/mol (gas phase, no zero-point energy; best shapes found; machine-learned potential, ±0.6 kcal/mol)

isomer,energy
C=CSCB(O)C=C,0.0
C=CB1CSCC1O,30.1
C=C[B-]1(C=O)C[S+]1C,36.3
C=C[B-]1=C(O)C[SH+]C1,73.0